Computed reactant, transition state and product (gas phase, electronic energies; ±0.3 kcal/mol)

C/[O+]=C\CC(C)(C)C → C/[O+]=C(\C)C(C)(C)C

Reactant (Å):
C 0.6 1.6 -0.5
C -0.2 0.9 0.5
O 0.1 2.0 -1.6
C -1.3 1.8 -2.0
C 0.3 -0.6 0.6
C -0.5 -1.2 1.8
C 1.8 -0.7 0.8
C -0.1 -1.4 -0.7
H 1.6 1.8 -0.4
H 0.1 1.3 1.5
H -1.3 0.9 0.4
H -1.6 0.8 -1.9
H -1.3 2.1 -3.1
H -1.9 2.5 -1.4
H -1.6 -1.1 1.7
H -0.2 -0.7 2.7
H -0.2 -2.3 1.9
H 2.0 -1.8 1.0
H 2.3 -0.4 -0.0
H 2.1 -0.1 1.7
H 0.1 -2.4 -0.6
H 0.3 -0.9 -1.5
H -1.2 -1.3 -0.8

Transition state (Å), 44.9 kcal/mol above it:
C -0.2 0.9 0.0
C -1.3 1.3 0.7
O 0.1 1.1 -1.3
C -1.0 1.7 -2.0
C 0.5 -0.6 0.4
C 0.2 -0.9 1.9
C 2.0 -0.5 0.2
C -0.2 -1.6 -0.5
H 0.6 1.4 0.7
H -1.4 1.0 1.7
H -2.1 1.8 0.2
H -1.9 1.0 -2.0
H -0.6 1.7 -3.1
H -1.2 2.7 -1.7
H -0.8 -1.1 2.1
H 0.5 -0.1 2.6
H 0.8 -1.8 2.2
H 2.4 -1.5 0.3
H 2.2 -0.2 -0.8
H 2.5 0.1 0.9
H 0.2 -2.6 -0.3
H 0.1 -1.4 -1.5
H -1.3 -1.6 -0.4

Product (Å), at -13.3 kcal/mol:
C -0.3 0.5 -0.1
C -1.6 0.9 0.5
O 0.3 1.2 -1.0
C -0.3 2.5 -1.5
C 0.4 -0.7 0.3
C 0.7 -0.7 1.8
C 1.8 -0.9 -0.5
C -0.5 -1.9 -0.1
H -1.4 1.8 1.1
H -2.0 0.1 1.1
H -2.3 1.1 -0.3
H -1.2 2.2 -2.0
H 0.5 2.9 -2.1
H -0.5 3.1 -0.6
H -0.3 -0.7 2.3
H 1.3 0.1 2.1
H 1.2 -1.6 2.1
H 2.3 -1.8 -0.1
H 1.7 -0.9 -1.5
H 2.5 -0.0 -0.2
H 0.1 -2.8 0.1
H -0.7 -1.9 -1.2
H -1.4 -1.9 0.4

Changing bonds at start, saddle and product (Å; atoms numbered as listed): C1-H9 1.09, 1.13, 2.10; C2-C5 1.58, 2.63, 2.61; C1-C5 2.49, 1.68, 1.49; C2-H9 2.21, 1.88, 1.09